[1,3] hydrogen shift: 8 computed examples (gas phase, no zero-point energy; closed-shell steps only; ±3 kJ/mol)

(barrier; kJ/mol)
- N#C/C(O)=C(\N)CN → N#CC(=O)C(N)CN: 301
- CC[Si@]1(Cl)OCC[C@H]1Cl → C[CH-][Si@]1(Cl)[OH+]CC[C@H]1Cl: 322
- CCC(C)(CC(=O)Br)SC → CCC(C)(/C=C(/O)Br)SC: 323
- C[C@H](O)[C@]1(C(=N)O)NO1 → C[C@H](O)[C@]1(C(N)=O)NO1: 157
- C/N=C1/C=CSCC1 → CNC1=C=CSCC1: 266
- C=NC(=O)NOCC → C=[NH+]/C([O-])=N/OCC: 180
- C/C(F)=C(/Cl)O/C=N/N → C/C(F)=C(/Cl)O/[C-]=N/[NH3+]: 225
- CC(C)N(C)/N=C/S → CC(C)N(C)NC=S: 115